Computed reactions, easiest found (electronic energies, gas phase; products apart; from a machine-learned potential)

Reactions of CO[C@](F)(N=O)[C@@H]1C[C@H]1N

| product | barrier (kcal/mol) | reaction energy (kcal/mol) |
|---|---|---|
| CO/C(F)=C\C(N)CN=O | 50.3 ± 0.7 | -0.6 ± 0.7 |
| CO/C(N=O)=C1/CC1N.F | 69.7 ± 0.8 | 29.9 ± 0.7 |
| CO/C(=C/C(N)CF)N=O | 76.6 ± 0.8 | 0.0 ± 2.1 |
| CF.N[C@@H]1C[C@H]1C(=O)N=O | 80.5 ± 0.8 | 10.6 ± 2.1 |